Computed reactant, transition state and product (gas phase, electronic energies; ±3 kJ/mol)

C=C(N)[C@@]1(Br)[C@H]2OO[C@H]2[C@H]1O → C=C(N)[C@@](Br)(C=O)[C@H](O)C=O

Reactant (Å):
C 0.44 -0.71 -2.07
C 0.12 -1.12 -0.84
N -0.60 -2.28 -0.55
C 0.42 -0.29 0.36
Br 1.62 -1.27 1.57
C -0.72 0.32 1.26
O -1.96 0.49 0.66
C 0.13 1.64 1.34
O -0.38 2.64 0.45
O 0.33 1.96 -0.69
C 1.05 1.10 0.25
H 0.89 0.25 -2.24
H 0.20 -1.31 -2.93
H -0.68 -2.91 -1.33
H -0.29 -2.76 0.28
H -0.86 -0.21 2.19
H -1.90 1.23 0.05
H 0.41 2.04 2.31
H 2.13 1.22 0.17

Transition state (Å), 96 kJ/mol above it:
C 0.49 -0.74 -2.05
C 0.13 -1.12 -0.81
N -0.60 -2.27 -0.52
C 0.41 -0.25 0.36
Br 1.61 -1.17 1.62
C -0.76 0.36 1.20
O -1.96 0.54 0.53
C 0.14 1.66 1.35
O -0.41 2.87 0.97
O 0.20 1.83 -0.82
C 0.97 1.16 0.15
H 1.01 0.19 -2.21
H 0.25 -1.35 -2.91
H -0.62 -2.95 -1.26
H -0.38 -2.69 0.37
H -0.98 -0.16 2.13
H -1.78 1.04 -0.27
H 0.57 1.76 2.35
H 2.04 1.32 0.05

Product (Å), at -359 kJ/mol:
C 0.13 -1.14 -2.00
C 0.10 -1.22 -0.67
N -0.45 -2.28 0.04
C 0.52 -0.05 0.18
Br 1.76 -0.70 1.59
C -0.68 0.60 0.87
O -1.62 0.94 -0.11
C -0.35 1.83 1.69
O -1.05 2.81 1.63
O 1.29 2.14 -0.39
C 1.40 0.95 -0.55
H 0.42 -0.24 -2.51
H -0.22 -1.96 -2.61
H -0.70 -3.06 -0.55
H 0.10 -2.58 0.83
H -1.09 -0.14 1.56
H -1.87 1.86 0.08
H 0.50 1.77 2.39
H 2.17 0.51 -1.21

Changing bonds at start, saddle and product (Å; atoms numbered as listed): C8-C11 1.52, 1.54, 2.98; O9-O10 1.50, 2.15, 3.16


CC(S)C(=S)C#CP → C[C@H]1S[C@]1(S)C#CP

Reactant (Å):
C -2.18 -1.43 -0.06
C -1.05 -0.47 -0.36
S -1.64 1.17 -0.90
C -0.08 -0.25 0.79
S -0.45 -0.49 2.36
C 1.21 0.21 0.41
C 2.30 0.62 0.05
P 3.94 1.01 -0.46
H -2.80 -1.05 0.75
H -2.80 -1.54 -0.95
H -1.79 -2.40 0.24
H -0.46 -0.82 -1.21
H -2.26 1.45 0.25
H 3.59 2.03 -1.37
H 4.25 1.90 0.59

Transition state (Å), 140 kJ/mol above it:
C -2.12 -1.31 -0.38
C -1.18 -0.14 -0.53
S -1.95 1.51 -0.42
C -0.27 0.17 0.60
S -0.92 0.29 2.18
C 1.11 0.29 0.39
C 2.31 0.39 0.19
P 4.06 0.34 -0.02
H -2.71 -1.22 0.53
H -2.80 -1.33 -1.23
H -1.57 -2.25 -0.35
H -0.60 -0.20 -1.45
H -2.03 0.93 1.30
H 4.09 0.88 -1.32
H 4.34 1.57 0.62

Product (Å), at 21 kJ/mol:
C -2.19 -1.37 -0.43
C -1.10 -0.37 -0.70
S -1.45 1.41 -0.58
C -0.37 0.32 0.41
S -0.78 0.03 2.14
C 1.05 0.50 0.26
C 2.25 0.64 0.14
P 4.01 0.67 0.05
H -2.82 -1.05 0.39
H -2.82 -1.47 -1.32
H -1.76 -2.34 -0.20
H -0.46 -0.61 -1.55
H -2.06 0.40 2.04
H 4.09 1.24 -1.24
H 4.19 1.91 0.71

Bond lengths, start to saddle to product (Å; atoms in order): S3-H13 1.34, 1.82, 2.88; S3-C4 2.70, 2.38, 1.83; S5-H13 3.39, 1.55, 1.34